Lowest calculated barriers found (electronic energies, gas phase; from a machine-learned potential, ±2 kJ/mol)

reactant: F[C@@H]1[C@@H]2C(=S)[C@]12Br
product: FC1(Br)C=CC1=S
barrier: 166 kJ/mol
reaction energy: -82 kJ/mol

reactant: F[C@@H]1[C@@H]2C(=S)[C@]12Br
product: FC1C=C(Br)C1=S
barrier: 167 kJ/mol
reaction energy: -83 kJ/mol

reactant: F[C@@H]1[C@@H]2C(=S)[C@]12Br
product: F/C=C(/Br)C=C=S
barrier: 171 kJ/mol
reaction energy: -78 kJ/mol

reactant: F[C@@H]1[C@@H]2C(=S)[C@]12Br
product: F/C=C\C(Br)=C=S
barrier: 195 kJ/mol
reaction energy: -76 kJ/mol

reactant: F[C@@H]1[C@@H]2C(=S)[C@]12Br
product: F[C@@H]1C2=C(S)[C@@]21Br
barrier: 292 kJ/mol
reaction energy: +124 kJ/mol